Isomers, calculated energies in kJ/mol (gas phase, no zero-point energy; best shapes found; ±3 kJ/mol)

C[C@]1(N)CNC[C@]1(O)Br < CC(N)(O)C1(Br)CNC1 < [CH2-]C([NH3+])(O)C1(Br)CNC1
0, 78, 358

Fc1cbccc1 < FC1=CB2C=C2C1 < FC1=CB=C=CC1
0, 153, 217

CC(F)C(=S)CO < C/C(F)=C(\S)CO < C[C@H](F)[C@@]1(S)CO1
0, 11, 63

CSC1CC=C(C(N)=O)OC1 < CSC(C=O)C/C=C/C(N)=O < C=C[C@H]1O[C@H](CSC)NC1=O < C=CC(O/C=C/SC)C(N)=O < C=CC(O/C=C/SC)C(=N)O < C=C/C(O/C=C/SC)=C(/N)O
0, 31, 55, 114, 164, 190

C=CCC(C=O)c1ccc(N)cc1 < C=CCO/C=C\c1ccc(N)cc1 < C=CCO/C=C\C1=CCC(=N)C=C1
0, 68, 180

C#CSC(=O)C(=O)O < [O-]/C(O)=C1/OC=C=[S+]1 < O=CC1=C(C(=O)O)S1 < O=C(O)C12OC=C1S2
0, 64, 70, 253